Loss of hydrogen cyanide: 9 computed examples (gas phase, no zero-point energy; products apart; closed-shell steps only; machine-learned potential)

barrier, reaction energy in kcal/mol
CC(C=N)/C(Cl)=C/O | C#N.C/C=C(\Cl)CO | 50.3 ± 0.6 | 13.2 ± 0.6
CC/C([SiH3])=N/CC#N | C#N.C=NC(=[SiH2])CC | 65.3 ± 0.6 | 42.3 ± 0.6
CC=C=C(C=N)C(C)(S)CC | C#N.CC=C=CC(C)(S)CC | 98.0 ± 0.8 | 12.4 ± 0.8
C=NC(=C=O)CNN | C#N.NNCC#CO | 62.5 ± 0.7 | 31.1 ± 0.6
C=CC(O)N(C#N)CF | C#N.C=C/C(O)=N/CF | 73.5 ± 2.1 | 2.3 ± 0.6
C=NNC(=C/O)/C(C)=N\C | C#N.C/N=C(/C)[C@@H]1N[C@@H]1O | 74.6 ± 0.7 | 0.2 ± 0.7
CC[C@@H](C=N)[C@@H](C)C(C)C | C#N.CCCC(C)C(C)C | 104.1 ± 0.7 | 8.8 ± 0.7
C=NC/C(=C\C)C(=C)CN | C#N.C=C(CC)C(=C)CN | 44.8 ± 0.7 | -0.2 ± 0.7
C=C(C)C(C)(C=N)C(=C)O | C#N.C=C(C)C(C)C(=C)O | 95.0 ± 0.8 | 8.8 ± 0.7